Calculated start, saddle point and product (electronic energies, gas phase; ±3 kJ/mol)

CNC(=S)/C=C(\N)CCl → C/N=C(S)\C=C(/N)CCl ([1,3] hydrogen shift)

Start (Å)
C 1.5 -1.8 1.6
N 1.3 -1.9 0.1
C 0.6 -1.1 -0.6
S 0.5 -1.4 -2.3
C 0.0 0.1 0.0
C -0.7 1.1 -0.6
N -1.0 1.2 -1.9
C -1.2 2.2 0.3
Cl -3.0 2.5 0.0
H 2.1 -2.7 1.9
H 2.0 -0.9 1.9
H 0.5 -1.9 2.1
H 1.7 -2.7 -0.3
H 0.1 0.1 1.1
H -0.7 0.4 -2.5
H -1.7 1.8 -2.2
H -1.1 1.9 1.4
H -0.7 3.1 0.1

Saddle point (Å), 159 kJ/mol above the start
C 1.5 -1.9 1.6
N 1.3 -1.9 0.2
C 0.6 -1.0 -0.5
S 0.6 -1.5 -2.1
C -0.0 0.1 0.1
C -0.7 1.1 -0.5
N -0.9 1.2 -1.8
C -1.3 2.2 0.3
Cl -3.0 2.5 -0.0
H 2.1 -2.8 1.9
H 2.0 -1.0 1.9
H 0.6 -2.0 2.2
H 1.4 -2.5 -1.1
H 0.1 0.2 1.2
H -0.7 0.4 -2.4
H -1.7 1.8 -2.1
H -1.2 2.0 1.4
H -0.7 3.2 0.0

Product (Å), +75 kJ/mol from the start
C 1.1 -1.9 1.8
N 1.3 -2.0 0.4
C 0.9 -1.0 -0.4
S 1.2 -1.1 -2.1
C 0.3 0.2 0.1
C -0.6 1.0 -0.5
N -1.1 0.9 -1.8
C -1.1 2.3 0.2
Cl -2.9 2.4 0.2
H 1.3 -2.9 2.2
H 1.7 -1.2 2.3
H 0.0 -1.7 2.0
H 1.7 -2.4 -2.0
H 0.5 0.5 1.1
H -1.0 0.0 -2.3
H -2.0 1.3 -2.0
H -0.7 2.3 1.2
H -0.8 3.2 -0.4

Bond lengths, start to saddle to product (Å; atoms in order): N2–H13 1.01, 1.42, 2.45; S4–H13 2.62, 1.60, 1.34


C#CN(CP)C(C)(S)C#C → C#CC(C)=S.C=C=NCP

Start (Å)
C 2.3 0.7 1.4
C 1.2 0.5 0.9
N 0.0 0.3 0.4
C -0.6 1.4 -0.1
P -0.8 2.8 1.2
C -0.1 -1.0 -0.4
C 0.5 -2.2 0.4
S 0.8 -0.8 -2.0
C -1.5 -1.2 -0.7
C -2.6 -1.5 -1.0
H 3.3 0.9 1.9
H -1.7 1.2 -0.3
H -0.2 1.8 -1.0
H -1.5 3.7 0.4
H 0.5 3.4 0.9
H 1.5 -2.0 0.6
H -0.1 -2.2 1.4
H 0.3 -3.1 -0.1
H 2.0 -0.6 -1.4
H -3.6 -1.7 -1.3

Saddle point (Å), 114 kJ/mol above the start
C 2.5 0.5 0.6
C 1.3 0.6 0.9
N 0.1 0.3 0.4
C -0.9 1.4 0.2
P -0.7 2.8 1.4
C 0.1 -1.0 -0.4
C 0.3 -2.2 0.5
S 1.3 -0.9 -1.7
C -1.3 -1.1 -1.0
C -2.4 -1.3 -1.4
H 3.4 0.4 1.1
H -1.9 0.9 0.3
H -0.8 1.7 -0.9
H -1.7 3.5 0.8
H 0.3 3.5 0.7
H 1.3 -2.0 1.0
H -0.4 -2.2 1.3
H 0.3 -3.1 -0.0
H 2.3 0.1 -0.6
H -3.3 -1.5 -1.9

Product (Å), -25 kJ/mol from the start
C 2.3 0.6 1.6
C 0.9 0.6 1.5
N -0.3 0.4 1.4
C -1.1 1.5 0.8
P -0.4 3.1 0.6
C 0.2 -1.4 -1.3
C 0.7 -2.4 -0.3
S 1.1 -0.3 -2.0
C -1.2 -1.4 -1.5
C -2.4 -1.5 -1.7
H 2.7 1.0 2.6
H -2.0 1.5 1.5
H -1.5 1.1 -0.1
H -1.4 3.7 -0.1
H 0.4 2.8 -0.5
H 1.8 -2.2 -0.1
H 0.2 -2.2 0.7
H 0.5 -3.4 -0.6
H 2.9 0.4 0.8
H -3.4 -1.6 -1.9

Bond lengths, start to saddle to product (Å; atoms in order): N3–C6 1.47, 1.56, 3.23; S8–H19 1.34, 1.79, 3.34; C1–H19 3.15, 1.25, 1.08


NC1=C=COCC1 → N=C1C=COCC1 ([1,3] hydrogen shift)

Start (Å)
N 0.3 1.3 -1.6
C -0.3 0.5 -0.7
C -1.3 0.8 0.1
C -1.4 0.2 1.3
O -0.3 -0.4 1.9
C 0.8 -0.7 1.0
C 0.3 -0.8 -0.4
H 0.9 1.0 -2.3
H -0.1 2.2 -1.8
H -2.2 0.2 2.0
H 1.2 -1.6 1.4
H 1.5 0.1 1.1
H -0.4 -1.6 -0.5
H 1.2 -1.0 -1.1

Saddle point (Å), 120 kJ/mol above the start
N -0.1 1.1 -1.9
C -0.1 0.4 -0.8
C -1.0 1.1 0.1
C -1.2 0.5 1.3
O -0.5 -0.6 1.8
C 0.8 -0.8 1.1
C 0.7 -0.8 -0.4
H 0.4 0.9 -2.7
H -1.0 1.8 -1.3
H -2.0 0.8 2.0
H 1.2 -1.7 1.5
H 1.4 0.1 1.4
H 0.1 -1.7 -0.7
H 1.7 -0.9 -0.8

Product (Å), -172 kJ/mol from the start
N 0.2 1.1 -2.1
C -0.0 0.5 -1.0
C -1.0 1.0 -0.0
C -1.2 0.5 1.2
O -0.4 -0.5 1.7
C 0.8 -0.7 1.0
C 0.6 -0.8 -0.5
H 0.9 0.6 -2.6
H -1.6 1.9 -0.3
H -2.0 0.8 1.9
H 1.2 -1.6 1.4
H 1.5 0.1 1.3
H -0.0 -1.6 -0.7
H 1.6 -0.9 -1.0

Changing bonds at start, saddle and product (Å; atoms numbered as listed): N1–H9 1.00, 1.26, 2.64; C3–H9 2.63, 1.57, 1.08